Loss of ethanol: 4 computed examples (gas phase, no zero-point energy; products apart; closed-shell steps only; machine-learned potential, ±0.6 kcal/mol)

(reaction energy, barrier; kcal/mol)
- C=C(N)C(C)(N)OCC → C=C(N)C(C)=N.CCO: 12.0, 50.8
- CCOC1CNC=C1C → CC1=CCN=C1.CCO: 5.6, 58.5
- CCON(C)C(=S)C#CF → C=NC(=S)C#CF.CCO: -8.0, 69.0
- CCO/C(C)=C(/C)NN → C=C=C(C)NN.CCO: 29.6, 78.0